Easiest reactions found, calculated (gas phase, no zero-point energy; relative to separate molecules; products apart, ions in contact; closed-shell steps only)

From C=CC(Cl)(C(C)=N)/C(O)=C/C
- C=C/C(Cl)=C(/O)CC.CC#N: energy change -3 ± 1 kcal/mol, activation energy 37 ± 1 kcal/mol
- C/C=C(O)/C(Cl)=C/C.CC#N: energy change 0 ± 1 kcal/mol, activation energy 40 ± 1 kcal/mol
- CC(=N)[C@]1(Cl)C(=O)[C@H](C)[C@@H]1C: energy change -10 ± 1 kcal/mol, activation energy 45 ± 1 kcal/mol
- C=C/C(Cl)=C(/O)CC.C=C=N: energy change 25 ± 1 kcal/mol, activation energy 63 ± 1 kcal/mol
- C=CC(Cl)(C(C)=N)C(=O)CC: energy change -9 ± 1 kcal/mol, activation energy 68 ± 1 kcal/mol
- C/C=C(\Cl)C(C)=N.CC#CO: energy change 43 ± 1 kcal/mol, activation energy 75 ± 1 kcal/mol
- C/C=C(\O)C1(Cl)CCN=C1C: energy change -19 ± 1 kcal/mol, activation energy 86 ± 1 kcal/mol
- C=CC(Cl)C(C)=N.CC=C=O: energy change 19 ± 1 kcal/mol, activation energy 97 ± 1 kcal/mol
From C=CC1NN1.N=C1CNSS1
- CC(NC1=CNSS1)C1NN1: energy change -12 ± 1 kcal/mol, activation energy 40 ± 1 kcal/mol
- C(CNC1CNSS1)=C1NN1: energy change -6 ± 1 kcal/mol, activation energy 49 ± 1 kcal/mol
- CC(/N=C1/CNSS1)C1NN1: energy change -30 ± 1 kcal/mol, activation energy 64 ± 1 kcal/mol
- C[C@H](C1NN1)[C@H]1NSSC1=N: energy change -31 ± 1 kcal/mol, activation energy 80 ± 1 kcal/mol
- C(CC1NN1)/N=C1\CNSS1: energy change -16 ± 1 kcal/mol, activation energy 87 ± 1 kcal/mol
From CC1=C(CF)OCC1(C)C=O
- CC1=C(C)C(C=O)(CF)OC1: energy change -1 ± 1 kcal/mol, activation energy 58 ± 1 kcal/mol
- C/C(CC=O)=C(\C)C(=O)CF: energy change 1 ± 1 kcal/mol, activation energy 61 ± 2 kcal/mol
- C=C1[C@@]2(C)CO[C@]1(CF)[C@H]2O: energy change 29 ± 1 kcal/mol, activation energy 62 ± 1 kcal/mol
- C=C1OCC(C)(C=O)C1=C.F: energy change 11 ± 1 kcal/mol, activation energy 64 ± 1 kcal/mol
- C=C1[C@@]2(C)CO[C@]1(CF)OC2: energy change 8 ± 1 kcal/mol, activation energy 72 ± 1 kcal/mol
- CC(=C=CF)C(C)(C=O)CO: energy change 30 ± 1 kcal/mol, activation energy 87 ± 1 kcal/mol
From CC1=NC(=C=O)NCC1C
- CC1=C(C)N=C(C=O)NC1: energy change -23 ± 1 kcal/mol, activation energy 57 ± 1 kcal/mol
- C[C@]12C[C@H]1CNC(C=O)=N2: energy change -13 ± 1 kcal/mol, activation energy 66 ± 2 kcal/mol
- CC(=O)C1=NC(C)=CCN1: energy change -28 ± 1 kcal/mol, activation energy 76 ± 1 kcal/mol
From C=CNC=O
- C=C/N=C/O: energy change 11 ± 1 kcal/mol, activation energy 48 ± 1 kcal/mol
- C=COC=N: energy change 19 ± 1 kcal/mol, activation energy 68 ± 1 kcal/mol
- C/C=N/C=O: energy change 7 ± 1 kcal/mol, activation energy 74 ± 1 kcal/mol
- C#C.N=CO: energy change 47 ± 1 kcal/mol, activation energy 75 ± 1 kcal/mol
- C/C=N\C=O: energy change 8 ± 1 kcal/mol, activation energy 81 ± 1 kcal/mol
- C=CN=C=O.[H][H]: energy change 27 ± 1 kcal/mol, activation energy 87 ± 1 kcal/mol
From C[C@]1(NN)C[C@@]1(N)Cl
- CC1(NN)CC1=N.Cl: energy change 30 ± 1 kcal/mol, activation energy 43 ± 1 kcal/mol
From CC(=S)N1C=CC1=S
- CC(=S)/N=C/C=C=S: energy change -7 ± 1 kcal/mol, activation energy 16 ± 1 kcal/mol
- C[C@]12SSC3=C[C@H]1N32: energy change 32 ± 1 kcal/mol, activation energy 43 ± 1 kcal/mol
- C=C(S)N1C=CC1=S: energy change 18 ± 1 kcal/mol, activation energy 61 ± 1 kcal/mol
From C1=C2CC2ON1.FC1=CON1Cl
- FC1=NO[C@H]1[C@]12C=[NH+]O[C@H]1C2.[Cl-]: energy change -31 ± 2 kcal/mol, activation energy 8 ± 1 kcal/mol
From O=Cc1ncsn1.SC1=CCP1
- O[C@H](c1ncsn1)[C@H]1CP=C1S: energy change -26 ± 1 kcal/mol, activation energy 16 ± 1 kcal/mol
- O[C@H](c1ncsn1)[C@H]1CPC1=S: energy change -23 ± 1 kcal/mol, activation energy 19 ± 1 kcal/mol
- O=CC1=NS[C@H]([C@@H]2CPC2=S)N1: energy change -10 ± 1 kcal/mol, activation energy 20 ± 1 kcal/mol
- SC1=PCC1OCc1ncsn1: energy change -13 ± 1 kcal/mol, activation energy 26 ± 1 kcal/mol
- O=C[C@]1([C@H]2CP=C2S)N=CSN1: energy change -4 ± 1 kcal/mol, activation energy 31 ± 1 kcal/mol
- S=C1PCC1OCc1ncsn1: energy change -12 ± 1 kcal/mol, activation energy 33 ± 1 kcal/mol
- OC(SC1=CCP1)c1ncsn1: energy change -18 ± 1 kcal/mol, activation energy 33 ± 1 kcal/mol
- O=CC1=NSCN1C1CP=C1S: energy change -3 ± 1 kcal/mol, activation energy 33 ± 1 kcal/mol
- O=CC1=NSCN1C1CPC1=S: energy change 0 ± 1 kcal/mol, activation energy 39 ± 1 kcal/mol
From CC(Br)SC=N.CC1=C(O)N1C
- CC1=C(O)[N+]1(C)C(C)SC=N.[Br-]: energy change -32 ± 1 kcal/mol, activation energy 24 ± 1 kcal/mol
From CC(O)C1(N)CCC1
- C=CC1(N)CCC1.O: energy change 18 ± 1 kcal/mol, activation energy 72 ± 1 kcal/mol
- CCCC(=N)C(C)O: energy change -10 ± 1 kcal/mol, activation energy 89 ± 1 kcal/mol
- CC=O.NC1CCC1: energy change 19 ± 1 kcal/mol, activation energy 93 ± 1 kcal/mol
- C.NC1(C=O)CCC1: energy change 14 ± 1 kcal/mol, activation energy 97 ± 2 kcal/mol
From C#C/C(Cl)=C/C.C/C=N/CN=N
- C[C@H]1C=C=C(Cl)[C@H](C)N1CN=N: energy change -7 ± 1 kcal/mol, activation energy 26 ± 1 kcal/mol
- C[C@H]1C(Cl)=C=C[C@@H](C)N1CN=N: energy change -8 ± 1 kcal/mol, activation energy 31 ± 1 kcal/mol
- C#CC(Cl)(CC)N/N=C/N=C/C: energy change -26 ± 1 kcal/mol, activation energy 37 ± 1 kcal/mol
- C#CC(Cl)(C=C)NNC/N=C/C: energy change -8 ± 1 kcal/mol, activation energy 39 ± 1 kcal/mol
- C=C=C(Cl)[C@H](C)[C@@H](N=N)/N=C/C: energy change -20 ± 1 kcal/mol, activation energy 45 ± 2 kcal/mol